Lowest calculated barriers found (gas phase, no zero-point energy; relative to separate molecules; products apart, ions in contact; from a machine-learned potential)

{
  "reactant": "O=C1C(=O)[C@@H]2N[C@@H]2C1=S",
  "reactions_kcal_mol": [
    {
      "product": "Nc1cc(=S)c(=O)c1=O",
      "barrier": 51.6,
      "reaction_energy": -32.5,
      "error": 2.1
    },
    {
      "product": "O=C=C(O)C(=S)C1C=N1",
      "barrier": 64.5,
      "reaction_energy": 27.2,
      "error": 0.6
    },
    {
      "product": "O=C(C(O)=C=S)C1C=N1",
      "barrier": 66.8,
      "reaction_energy": 27.7,
      "error": 0.7
    },
    {
      "product": "O=CC(=O)C(=S)C1C=N1",
      "barrier": 76.3,
      "reaction_energy": 26.8,
      "error": 0.6
    },
    {
      "product": "O=C1[C@H]2[C@H]3C(=S)[C@]1(O)N32",
      "barrier": 80.7,
      "reaction_energy": 21.6,
      "error": 0.6
    },
    {
      "product": "O=C1C(=S)C2NC2=C1O",
      "barrier": 82.7,
      "reaction_energy": 43.4,
      "error": 0.7,
      "type": "[1,3] hydrogen shift"
    }
  ]
}

{
  "reactant": "CC12NCN1O2.CSN(C)C=N",
  "reactions_kcal_mol": [
    {
      "product": "CC1=NCN1O.CSN(C)[C]N",
      "barrier": 26.3,
      "reaction_energy": 14.7,
      "error": 0.8
    },
    {
      "product": "CC12ON1CN2C=N.CNSC",
      "barrier": 71.8,
      "reaction_energy": 3.6,
      "error": 0.8
    }
  ]
}

{
  "reactant": "CN(CO)C(N)Cl",
  "reactions_kcal_mol": [
    {
      "product": "CN(C=[NH2+])CO.[Cl-]",
      "barrier": 7.2,
      "reaction_energy": -11.8,
      "error": 0.5,
      "type": "dissociation"
    },
    {
      "product": "C/N=C/N.C=O.Cl",
      "barrier": 44.8,
      "reaction_energy": 26.3,
      "error": 0.5
    }
  ]
}